Calculated reactions (gas phase, no zero-point energy; relative to separate molecules; machine-learned potential, ±0.6 kcal/mol)

reaction, barrier (kcal/mol)
C=CN(C)PC.O=C(O)C1=NS1 -> CPN(C)C(C)OC(=O)C1=NS1 | 4.7
C=CN(C)PC.O=C(O)C1=NS1 -> C/C=[N+](\C)PC.O=C([O-])C1=NS1 | 7.0
C=CN(C)PC.O=C(O)C1=NS1 -> C=CN(CNC(=S)C(=O)O)PC | 16.8
C=CN(C)PC.O=C(O)C1=NS1 -> CPN(C)C1CN2SC2=C(O)O1 | 23.9
C[C@@](N)(Cl)O[C@@](N)(O)Br -> Br.CC(N)(Cl)OC(N)=O | 8.3
C[C@@](N)(Cl)O[C@@](N)(O)Br -> CC(N)=O.Cl.N=C(O)Br | 13.9
C=C1NCC(=O)C1(N)Cl -> C=C1NCC(=O)C1=N.Cl | 26.6
C=C1NCC(=O)C1(N)Cl -> CC1(Cl)NCC(=O)C1=N | 46.6
C=C1NCC(=O)C1(N)Cl -> CC1=NCC(=O)C1(N)Cl | 64.0
C=C1NCC(=O)C1(N)Cl -> CC1=[NH+]C=C([O-])C1(N)Cl | 74.3
C=C1NCC(=O)C1(N)Cl -> C=C1NC=C(O)C1(N)Cl | 80.5
C=C1NCC(=O)C1(N)Cl -> C=C1N2C[C@@]2(O)[C@@]1(N)Cl | 88.6